Computed reactions, easiest found (gas phase, no zero-point energy; relative to the pair in contact; products in contact; from a machine-learned potential, ±0.6 kcal/mol)

{"reactant": "BrCc1ccccc1.[Br-]", "reactions_kcal_mol": [{"product": "C=C1C=CC(Br)C=C1.[Br-]", "barrier": 27.1, "reaction_energy": 26.0}, {"product": "C=C1C=CC=CC1Br.[Br-]", "barrier": 30.5, "reaction_energy": 25.4}]}
{"reactant": "BrCC1CC1.[Br-]", "reactions_kcal_mol": [{"product": "C=CCCBr.[Br-]", "barrier": 27.3, "reaction_energy": -5.4}, {"product": "Br.C=C1CC1.[Br-]", "barrier": 34.5, "reaction_energy": 28.6, "type": "loss of hydrogen bromide"}]}
{"reactant": "C#CCCBr.[BH4-]", "reactions_kcal_mol": [{"product": "B.C#CCC.[Br-]", "barrier": 16.4, "reaction_energy": -17.0, "type": "loss of bromide"}]}